Loss of methanol, calculated (electronic energies, gas phase; products apart; closed-shell steps only; machine-learned potential, ±0.6 kcal/mol)

(barrier, reaction energy; kcal/mol)
CC/N=C(/CC(C)C)OC → CCN1[C]CC(C)C1.CO: 94.2, 41.3
COC(=O)C/C(=N\CBr)OC → CO.COC1=NC(Br)C(=O)C1: 78.1, 18.2
COC/C(=N\CF)OC → C=C(/N=C\F)OC.CO: 80.3, 18.9
CO/C(C)=N/COC(F)(F)F → C=C=NCOC(F)(F)F.CO: 81.0, 40.5
COC1(O)PN1C=S → CO.O=C1PN1C=S: 44.4, 12.7
CO/C(C)=C/C(C)F → C=C=CC(C)F.CO: 81.7, 35.1
C/N=C(/CF)OC → CN=C=CF.CO: 78.2, 39.9
COCC/N=C(\COC(C)=O)OC → CO.COCCN=C=COC(C)=O: 81.6, 43.0
CO/C(C)=N\CCC(=O)O → C=C=NCCC(=O)O.CO: 73.2, 33.8
C/N=C(\COC(F)(F)F)OC → CN=C=COC(F)(F)F.CO: 79.4, 41.3
C/N=C(\COC)OC → C=NC(=C)OC.CO: 79.8, 20.8
CO/C(CCC#N)=N\CO → CO.N#CCC=C=NCO: 78.0, 34.7
C#CC/C(=N/C)OC → C#CC=C=NC.CO: 70.8, 29.5
C/N=C(\CC(F)F)OC → CN=C=CC(F)F.CO: 77.1, 37.0
CO/C(C)=N\CCN → C=C=NCCN.CO: 71.2, 34.4